Oc1ccc[nH]1 with 6 partners: lowest computed barriers found (gas phase, electronic energies; reactants and products apart; closed-shell steps only; machine-learned potential, ±3 kJ/mol)

methylenetrimethylphosphorane: CP(C)(C)(C)Oc1ccc[nH]1, barrier 194 kJ/mol, ΔE -115 kJ/mol
hydrogen fluoride: F.O=C1CC=CN1, barrier 61 kJ/mol, ΔE -32 kJ/mol
hydrogen chloride: Cl.O=C1CC=CN1, barrier 26 kJ/mol, ΔE -32 kJ/mol
2-methoxybutadiene: C/C=C(\Cn1cccc1O)OC, barrier 236 kJ/mol, ΔE -71 kJ/mol
1-methoxybutadiene: CO/C=C/CCC1C=CNC1=O, barrier 117 kJ/mol, ΔE -118 kJ/mol
imidazole: O=C1NC=C[C@H]1[C@@H]1CN=CN1, barrier 115 kJ/mol, ΔE -38 kJ/mol